Calculated start, saddle point and product (gas phase, no zero-point energy; from a machine-learned potential, ±0.6 kcal/mol)

C=C1CCCC(C)S1 → C=CCCCC(C)=S

Reactant (Å):
C -0.05 2.70 0.50
C 0.34 1.53 -0.00
C 1.39 0.66 0.63
C 0.92 -0.78 0.83
C 0.50 -1.44 -0.48
C -0.68 -0.74 -1.16
C -1.97 -0.84 -0.36
S -0.29 0.99 -1.56
H -0.81 3.30 0.02
H 0.42 3.09 1.40
H 1.68 1.10 1.59
H 2.27 0.66 -0.01
H 0.10 -0.80 1.54
H 1.73 -1.36 1.28
H 0.23 -2.48 -0.29
H 1.35 -1.44 -1.17
H -0.83 -1.20 -2.14
H -1.90 -0.29 0.58
H -2.80 -0.42 -0.92
H -2.20 -1.89 -0.13

Transition state (Å), 51.7 kcal/mol above it:
C -0.64 1.90 0.55
C 0.46 1.46 -0.22
C 1.54 0.65 0.44
C 1.04 -0.79 0.70
C 0.45 -1.48 -0.54
C -0.81 -0.83 -1.07
C -1.83 -0.47 -0.18
S 0.18 1.18 -1.84
H -1.32 2.60 0.08
H -0.51 2.01 1.62
H 1.84 1.10 1.39
H 2.41 0.62 -0.21
H 0.30 -0.77 1.50
H 1.88 -1.38 1.07
H 0.22 -2.52 -0.27
H 1.20 -1.52 -1.33
H -1.06 -1.00 -2.10
H -1.35 0.78 0.35
H -2.81 -0.26 -0.58
H -1.81 -0.92 0.81

Product (Å), at 19.4 kcal/mol:
C -0.52 2.12 0.30
C 0.58 1.61 -0.58
C 1.58 0.68 0.07
C 1.00 -0.55 0.79
C 0.31 -1.58 -0.12
C -1.03 -1.14 -0.64
C -2.19 -1.61 -0.17
S 0.73 2.05 -2.13
H -1.13 2.84 -0.24
H -0.10 2.59 1.19
H 2.13 1.27 0.81
H 2.29 0.36 -0.69
H 0.30 -0.24 1.57
H 1.83 -1.04 1.29
H 0.18 -2.50 0.45
H 0.98 -1.80 -0.96
H -1.04 -0.39 -1.42
H -1.15 1.29 0.62
H -3.13 -1.25 -0.55
H -2.21 -2.36 0.60

Bond lengths, start to saddle to product (Å; atoms in order): C6–S8 1.82, 2.37, 3.94; C7–H18 1.09, 1.44, 3.18; C1–H18 3.52, 1.34, 1.09


C=C(C)N(O)/C(Cl)=C/C → C=C[C-](Cl)[N+](O)=C(C)C ([1,6] hydrogen shift)

Reactant (Å):
C 1.56 1.11 -0.46
C 0.92 0.98 0.71
C 1.38 1.64 1.97
N -0.19 0.11 0.87
O -1.16 0.64 1.76
C -0.81 -0.39 -0.28
Cl -1.78 0.76 -1.19
C -0.66 -1.65 -0.69
C -1.21 -2.26 -1.93
H 1.22 0.63 -1.36
H 2.47 1.69 -0.51
H 2.33 2.12 1.80
H 1.49 0.90 2.76
H 0.66 2.38 2.32
H -1.59 1.36 1.27
H -0.05 -2.27 -0.04
H -1.88 -1.57 -2.45
H -1.76 -3.17 -1.70
H -0.40 -2.53 -2.61

Transition state (Å), 56.2 kcal/mol above it:
C 0.98 0.51 -0.89
C 0.55 0.66 0.45
C 1.48 0.71 1.62
N -0.80 0.64 0.69
O -1.34 1.46 1.71
C -1.56 -0.21 -0.02
Cl -2.86 0.45 -0.99
C -0.94 -1.42 -0.28
C -0.43 -1.78 -1.54
H 0.34 0.98 -1.63
H 2.04 0.63 -1.06
H 2.49 0.49 1.31
H 1.18 -0.01 2.39
H 1.47 1.70 2.08
H -1.44 2.33 1.29
H -0.38 -1.79 0.57
H -0.92 -1.40 -2.43
H 0.06 -2.74 -1.66
H 0.62 -0.77 -1.35

Product (Å), at 26.8 kcal/mol:
C 1.37 0.70 -0.73
C 0.63 0.75 0.56
C 1.39 0.89 1.85
N -0.68 0.53 0.57
O -1.45 1.13 1.61
C -1.36 -0.27 -0.27
Cl -2.84 0.32 -0.91
C -0.77 -1.47 -0.76
C -1.21 -2.20 -1.80
H 0.69 0.87 -1.57
H 2.15 1.46 -0.74
H 2.16 0.12 1.92
H 0.73 0.81 2.70
H 1.90 1.85 1.89
H -1.32 2.08 1.47
H 0.09 -1.81 -0.19
H -2.06 -1.89 -2.39
H -0.73 -3.13 -2.06
H 1.85 -0.27 -0.91

Changing bonds at start, saddle and product (Å; atoms numbered as listed): C9–H19 1.09, 1.47, 3.73; C1–H19 4.66, 1.41, 1.09


N=C(S)C(N)Cl → Cl.N=C([S-])C=[NH2+] (loss of hydrogen chloride)

Reactant (Å):
N -1.89 -0.76 0.21
C -0.64 -0.59 0.27
S 0.42 -1.38 1.47
C -0.02 0.43 -0.65
N 0.56 1.50 0.06
Cl 1.17 -0.48 -1.74
H -2.21 -1.46 0.88
H 1.49 -1.44 0.67
H -0.78 0.78 -1.34
H 1.25 1.19 0.73
H 0.95 2.20 -0.55

Transition state (Å), 21.3 kcal/mol above it:
N -1.94 -0.77 0.23
C -0.69 -0.54 0.37
S 0.54 -1.29 1.36
C -0.23 0.62 -0.43
N 0.60 1.46 0.09
Cl 1.64 -0.98 -1.58
H -2.23 -1.52 0.85
H 1.35 -1.26 -0.06
H -0.72 0.86 -1.36
H 1.08 1.15 0.94
H 0.92 2.27 -0.42

Product (Å), at 15.0 kcal/mol:
N -2.08 -0.76 0.27
C -0.85 -0.42 0.49
S 0.41 -1.09 1.46
C -0.52 0.81 -0.25
N 0.63 1.35 -0.10
Cl 2.39 -1.19 -1.41
H -2.29 -1.61 0.80
H 1.69 -1.34 -0.30
H -1.26 1.25 -0.91
H 1.25 0.82 0.54
H 0.93 2.17 -0.60

Changing bonds at start, saddle and product (Å; atoms numbered as listed): S3–H8 1.34, 1.63, 2.19; C4–Cl6 1.86, 2.72, 3.72; Cl6–H8 2.62, 1.57, 1.32